Easiest reactions found, calculated (electronic energies, gas phase; reactants and products apart; ±4 kJ/mol)

reactant: C=[N+](C)[O-].SCc1ccccc1
product: CN1C[C@H]2C=CC=C(CS)[C@H]2O1
barrier: 106 kJ/mol
reaction energy: 2 kJ/mol

reactant: C=[N+](C)[O-].SCc1ccccc1
product: CN(O)Cc1cccc(CS)c1
barrier: 151 kJ/mol
reaction energy: -91 kJ/mol

reactant: C=[N+](C)[O-].SCc1ccccc1
product: C=NC.O=[SH]Cc1ccccc1
barrier: 211 kJ/mol
reaction energy: -42 kJ/mol